Calculated reaction energies (gas phase, electronic energies; reactants and products apart; closed-shell steps only)

Start: C[C@H]1OCC[C@@]1(C)ON
  C=C1CCOC1C.NO   energy change 20 ± 1 kcal/mol
  C=CC(C)(CCO)ON   energy change 15 ± 1 kcal/mol
  C=C[C@@](C)(ON)[C@@H](C)O   energy change 12 ± 1 kcal/mol
  CCC(C)(CC=O)ON   energy change 0 ± 1 kcal/mol
  CCC(C)(ON)C(C)=O   energy change -6 ± 1 kcal/mol


Start: C=NC1NC1=C.NC1=CCC1=O
  C=N[C@H]1[NH+]=C1C[C@H]1CC([O-])=C1N   energy change 19 ± 2 kcal/mol
  C=N[C@H]1[NH+]=C1C[C@@H]1CC([O-])=C1N   energy change 18 ± 2 kcal/mol
  C=N[C@H]1N=C1C[C@]1(N)CCC1=O   energy change -29 ± 1 kcal/mol
  C=NC1C(=C)N1C(=O)/C(N)=C\C   energy change -31 ± 1 kcal/mol


Start: CO/C([O-])=N/CC=O
  CO/C([O-])=N/C=C\O   energy change -1 ± 1 kcal/mol
  COC1([O-])N=CCO1   energy change 21 ± 1 kcal/mol
  [CH2-][OH+]/C([O-])=N/CC=O   energy change 72 ± 1 kcal/mol


Start: CC1C=C(Br)OC1
  C[C@H]1C[C@H]1C(=O)Br   energy change -8 ± 1 kcal/mol
  C[C@H]1C[C@@H]1C(=O)Br   energy change -9 ± 1 kcal/mol
  CC/C=C\C(=O)Br   energy change -12 ± 1 kcal/mol
  CC1[CH-][O+]=C(Br)C1   energy change 45 ± 2 kcal/mol
  CC1=C[C-](Br)[OH+]C1   energy change 68 ± 1 kcal/mol
  Br.Cc1ccoc1   energy change -2 ± 1 kcal/mol
  C[C@H]1C=CO[C@H]1Br   energy change -4 ± 1 kcal/mol


Start: C=C(C)C(CC(C)=O)OC
  C=O.CC(=O)CC=C(C)C   energy change 11 ± 1 kcal/mol
  C=C1C[C@](C)(O)C[C@H]1OC   energy change -1 ± 1 kcal/mol
  C=C(C)C(/C=C(/C)O)OC   energy change 12 ± 1 kcal/mol
  C=C(O)CC(OC)C(=C)C   energy change 13 ± 1 kcal/mol
  C=C(C)C(=C)OC.CC=O   energy change 23 ± 1 kcal/mol
  CO[C@H]1C[C@](C)(O)C=C1C   energy change -4 ± 1 kcal/mol
  C=C(C)[C@H]1C[C@](C)(O)CO1   energy change -5 ± 1 kcal/mol


Start: C=C(C)/C(=C\C=C\O)SC
  CSC1=C(C)CC(O)C=C1   energy change -17 ± 1 kcal/mol
  C=C(C)C(=S)/C=C\C(C)O   energy change 1 ± 1 kcal/mol


Start: CC1(C)NCOC1=O
  C=NC(C)(C)C(=O)O   energy change 8 ± 1 kcal/mol
  C=C(C)C(=O)OCN   energy change 9 ± 1 kcal/mol
  CC(C)(C=O)NC=O   energy change 4 ± 1 kcal/mol
  C[C@]12C[C@@]1(O)OCN2   energy change 40 ± 1 kcal/mol
  CC1(C)N2COC21O   energy change 54 ± 1 kcal/mol


Start: CC(C)=NSN.ON1CC1(O)Cl
  CC(C)(NSN)ON1CC1(O)Cl   energy change -21 ± 1 kcal/mol


Start: C=CC(=O)N=C.OCC1=CNC1
  C=NC1=CC[C@]2(CO)CN[C@@H]2O1   energy change -34 ± 1 kcal/mol
  C=CC(=O)NCC1NC/C1=C\O   energy change -41 ± 1 kcal/mol
  C=C/C(O)=N/CC(O)C1=CNC1   energy change -25 ± 1 kcal/mol
  C=N/C(O)=C/CC1NC=C1CO   energy change -14 ± 1 kcal/mol
  C=C[C@H](N=C)O[C@@H]1NC=C1CO   energy change 0 ± 1 kcal/mol


Start: N=NC1=NC1=O.O=C1C=CC1
  O=C1CC2C1[NH+]2/N=C1N=C\1[O-]   energy change -6 ± 1 kcal/mol
  O=C1C[C@H]2[C@@H]1NN=C1C(=O)N12   energy change -37 ± 1 kcal/mol
  N=NC1=N[C@H]1O[C@H]1C=CC1=O   energy change -6 ± 1 kcal/mol


Start: C=C(O)N1SC1C
  CC1N=C(O)CS1   energy change -44 ± 1 kcal/mol
  CC(=S)/N=C(\C)O   energy change -36 ± 1 kcal/mol
  C=CS/N=C(\C)O   energy change -19 ± 1 kcal/mol
  C=C=O.CC1NS1   energy change 15 ± 1 kcal/mol
  C=CS/N=C(/C)O   energy change -19 ± 1 kcal/mol
  CC(=O)N1SC1C   energy change -19 ± 1 kcal/mol
  C=CN(S)C(=C)O   energy change 0 ± 1 kcal/mol


Start: N/N=C1/CCC1=O
  N=NC1=C(O)CC1   energy change 15 ± 1 kcal/mol
  N=NC1CCC1=O   energy change 10 ± 1 kcal/mol
  N/N=C1/CC=C1O   energy change 14 ± 1 kcal/mol
  NNC1=CCC1=O   energy change 10 ± 1 kcal/mol